Isomers, calculated energies in kcal/mol (gas phase, electronic energies; best shapes found; from a machine-learned potential)

| isomer | energy |
|---|---|
| CCCC1CCCS1 | 0.0 |
| CCC[C@H]1SC[C@@H]1C | 13.9 ± 0.6 |
| CCCC(C=S)CC | 17.2 ± 0.6 |
| CC/C=C\SCCC | 18.4 ± 0.6 |

---

| isomer | energy |
|---|---|
| C=NC1COC(=C)C1 | 0.0 |
| C/C=N/C/C=C1\CO1 | 30.0 ± 0.6 |
| C#COCC(C)N=C | 41.6 ± 0.6 |

---

| isomer | energy |
|---|---|
| CC(=O)/N=C(\O)N=O | 0.0 |
| CC(=O)/N=C(/O)N=O | 5.8 ± 2.1 |
| CC(=O)N1ON=C1O | 29.5 ± 0.6 |
| C/C(O)=[N+]1\ON=C1[O-] | 41.3 ± 0.6 |

---

| isomer | energy |
|---|---|
| CC1CCC(Br)=N/C1=C/N | 0.0 |
| CC1=C(CN)N=C(Br)CC1 | 5.2 ± 0.7 |
| CC1CC=C(CN)N=C1Br | 6.2 ± 0.7 |
| CC1CC=C(Br)N=C1CN | 8.0 ± 0.7 |
| NC[C@]12C[C@H]1CCC(Br)=N2 | 14.1 ± 0.7 |
| C[C@H]1CCC(Br)=N[C@@]12CN2 | 14.4 ± 0.7 |
| C[C@]12C[C@H]1C(Br)=N[C@H]2CN | 15.6 ± 0.7 |
| CC1=C(CN)N2[C@H](Br)[C@H]2C1 | 27.4 ± 0.7 |